Calculated barriers (gas phase, electronic energies; ±0.6 kcal/mol)

Reactions of COC1(Cl)CC(CO)=N1

| product | barrier (kcal/mol) | kind |
|---|---|---|
| C=C(CO)/N=C(\Cl)OC | 40 | ring opening |
| C=O.OCC1CC(Cl)=N1 | 57 | loss of formaldehyde |
| C=C(Cl)OC.N#CCO | 67 | retro-[2+2] cycloaddition |
| C/N=C(\CO)CC(=O)Cl | 72 |  |
| COC1(Cl)C/C(=C\O)N1 | 78 | [1,3] hydrogen shift |